Computed reactions, easiest found (electronic energies, gas phase; products apart; from a machine-learned potential, ±0.03 eV)

Reactions of CCC1=CCO[C@@H]([C@@H](C)Cl)O1
- C=CC(=O)CC.CC(Cl)C=O: barrier 1.59 eV, ΔE = 0.65 eV
- C=CC1OCC=C(CC)O1.Cl: barrier 2.68 eV, ΔE = 0.96 eV
- CC/C(=C/CO)O/C=C(\C)Cl: barrier 3.37 eV, ΔE = 0.99 eV
- CC=C=CCO[C@H](O)[C@@H](C)Cl: barrier 3.92 eV, ΔE = 1.20 eV
- CC/C=C/COC(=O)C(C)Cl: barrier 4.06 eV, ΔE = -0.29 eV